Computed reactions, easiest found (electronic energies, gas phase; relative to the pair in contact; products in contact; closed-shell steps only; from a machine-learned potential, ±2 kJ/mol)

C=C(C)CN=C=O.[Br-]
→ C=C(C)CBr.N#C[O-]: activation energy 116 kJ/mol, ΔE 69 kJ/mol
C#CCN=C=O.C=[NH2+]
→ [NH3+]CC=C=CN=C=O: activation energy 97 kJ/mol, ΔE -77 kJ/mol
→ C=[NH+]C(=C)CN=C=O: activation energy 191 kJ/mol, ΔE -116 kJ/mol
→ C=[NH+]/C=C/CN=C=O: activation energy 228 kJ/mol, ΔE -120 kJ/mol
CC(=O)[O-].CN=C=O
→ C/N=C(/[O-])OC(C)=O: activation energy 17 kJ/mol, ΔE 10 kJ/mol
→ COC(C)=O.N#C[O-]: activation energy 91 kJ/mol, ΔE -8 kJ/mol
→ C=NC(=O)C(C)([O-])O: activation energy 222 kJ/mol, ΔE 135 kJ/mol
O=C=NCCCl.[OH-]
→ O=C=NCCO.[Cl-]: activation energy 29 kJ/mol, ΔE -175 kJ/mol
→ N#C[O-].OCCCl: activation energy 84 kJ/mol, ΔE -132 kJ/mol
CC#CCN=C=O.CC#[O+]
→ CC(=[OH+])C(C)=C=CN=C=O: activation energy 54 kJ/mol, ΔE -75 kJ/mol
→ CC1=[O+]C(C)=C1CN=C=O: activation energy 75 kJ/mol, ΔE 6 kJ/mol
→ C=C=C(CN=C=O)/[O+]=C/C: activation energy 149 kJ/mol, ΔE 29 kJ/mol
O=C=NCC(F)(F)F.[N-]=[N+]=[N-]
→ N#C[O-].[N-]=[N+]=NCC(F)(F)F: activation energy 287 kJ/mol, ΔE 5 kJ/mol
→ F[C-](F)F.[N-]=[N+]=NCN=C=O: activation energy 290 kJ/mol, ΔE 217 kJ/mol